Computed reactions, easiest found (gas phase, no zero-point energy; relative to separate molecules; from a machine-learned potential)

product, barrier, reaction energy (kcal/mol)

C#CCC1=CC(=O)NC1=O.C=P
C#C/C=C1/C(=O)NC(=O)C1PC	15.7 ± 0.8	-34.6 ± 0.8
C#CCC12C=C(NC1=O)OCP2	47.9 ± 0.8	37.1 ± 0.9

* * *

C=P.N#CC1=CC(=O)NC1=O
O=C1NC(=O)C2CPN=C=C12	18.4 ± 0.8	-12.1 ± 0.8
N#C[C@@]12PC[C@@H]1C(=O)NC2=O	18.7 ± 2.1	-33.4 ± 0.8
CPOC1=C=C(C#N)C(=O)N1	46.8 ± 0.8	25.2 ± 0.8
C=P[NH+]=C=C1C=C([O-])NC1=O	65.2 ± 0.8	12.5 ± 0.8